Computed reactions and their energies (gas phase, electronic energies; reactants and products apart; closed-shell steps only)

N[C:2](F)(C=[CH2:1])[N:3]=C=[C:4]=O>>N/[C:2](F)=C/[CH2:1][C:4](=O)C#[N:3]
broken C2-N3; formed C1-C4
ΔE -45 ± 1 kcal/mol

C=C[C:1](F)([NH2:2])[N:3]=C=[C:4]=O>>C=C[C:1](F)=[NH:2].O=[CH:4]C#[N:3]
broken C1-N3, N2-H5; formed C4-H5
ΔE -23 ± 1 kcal/mol

C=[CH:1][C:2](N)(F)[N:3]=C=[C:4]=O>>C=[C:1]=[C:2](N)F.O=[CH:4]C#[N:3]
broken C1-H5, C2-N3; formed C4-H5
ΔE +6 ± 1 kcal/mol

B1[NH:1][O:2]1.CC[CH:3](CBr)[NH2:4]>>B([NH2:1])[OH:2].CC[C:3](CBr)=[NH:4]
broken N1-O2, C3-H5, N4-H6; formed N1-H5, O2-H6
ΔE -81 ± 1 kcal/mol

CC(C)/[CH:1]=C(/C(C)(C)C)[NH2:2]>>CC(C)[CH2:1]C(C(C)(C)C)=[NH:2]
broken N2-H3; formed C1-H3
ΔE -3 ± 1 kcal/mol

CC[CH:1](C=[C:2]=NC)[O:3][NH2:4]>>CC/[CH:1]=C/[CH:2]=N/C.[O:3]=[NH:4]
broken C1-O3, N4-H5; formed C2-H5
ΔE +18 ± 2 kcal/mol

CN=C=C[CH:2]([CH2:1]C)[O:3]N>>CN=C=C/[CH:2]=[CH:1]/C.N[OH:3]
broken C1-H4, C2-O3; formed O3-H4
ΔE +14 ± 1 kcal/mol

C[CH2:1][CH:2](ON)[CH:3]=C=[N:4]C>>C/[CH:1]=[CH:2]/ON.C[NH:4]C#[CH:3]
broken C1-H5, C2-C3; formed N4-H5
ΔE +40 ± 1 kcal/mol

COC[C@@H]1[CH2:1][C@@H:2]1[NH2:3]>>COCC([CH3:1])[CH:2]=[NH:3]
broken C1-C2, N3-H4; formed C1-H4
ΔE -12 ± 1 kcal/mol

C[O:1][CH2:2][C@@H:3]1C[C@@H:4]1N>>C[O:1][CH:4](N)C[CH:3]=[CH2:2]
broken O1-C2, C3-C4; formed O1-C4
ΔE -11 ± 1 kcal/mol

COC[C@@H:1]1[CH2:2][C@@H:3]1N>>COC[C:1](=[CH2:2])[CH2:3]N
broken C1-H4, C2-C3; formed C3-H4
ΔE -5 ± 1 kcal/mol

COC[C@@H:1]1[CH2:2][C@@H:3]1N>>COC/[C:1]([CH3:2])=[CH:3]\N
broken C1-H4, C2-C3; formed C2-H4
ΔE -11 ± 1 kcal/mol

COC[C@H]1[C@@H]([NH2:2])[CH2:1]1>>COC[C@H]1[C@@H]([NH3+:2])[CH-:1]1
broken C1-H3; formed N2-H3
ΔE +66 ± 1 kcal/mol

COC[C@@H:1]1C[C@@H:2]1[NH2:3]>>COC[CH2:1]C[CH:2]=[NH:3]
broken C1-C2, N3-H4; formed C1-H4
ΔE -11 ± 1 kcal/mol

C=[C:1]1[C:2]2=N[C:3]12Br>>C=[C:1]=[C:3](Br)[N+]#[C-:2]
broken C1-C2, C2-C3
ΔE -36 ± 1 kcal/mol

C=[C:1]1[C:2]2=N[C:3]12Br>>C=[C:1]=[C-:2][N+]#[C:3]Br
broken C1-C3, C2-C3
ΔE -6 ± 1 kcal/mol